Computed reactions, easiest found (gas phase, electronic energies; reactants and products apart; closed-shell steps only)

product, barrier, reaction energy (kcal/mol)

**C=C(S)SNC.CCCB(N)N**
CC[C@H](C[C@H](S)SNC)B(N)N	81.1 ± 0.8	-18.0 ± 0.8  (addition)

---

**CC(F)(S)/C(=N\O)C(N)(N)S**
C[C@](F)(S)/C(=N\O)[C@](N)([NH3+])[S-]	29.8 ± 0.8	12.8 ± 0.8  ([1,3] hydrogen shift)
C[C@](F)(S)/C(=N\O)[C@@](N)([NH3+])[S-]	32.3 ± 0.8	11.1 ± 0.8  ([1,3] hydrogen shift)
CC(=S)/C(=N\O)C(N)(N)S.F	45.9 ± 0.8	7.0 ± 0.8  (loss of hydrogen fluoride)
C=C(S)/C(=N\O)C(N)(N)S.F	49.1 ± 0.8	11.0 ± 0.8  (loss of hydrogen fluoride)
CC(F)(S)/C(=N\O)C(=N)N.S	51.6 ± 0.8	7.3 ± 0.8  (loss of hydrogen sulfide)
C[C@]1(F)S[C@@]1(NO)C(N)(N)S	64.8 ± 0.8	6.1 ± 0.8
CC(F)=S.NC(N)(S)/C=N/O	82.4 ± 0.8	12.6 ± 0.8

---

**C=C(S)NN.O=C(Cl)OCF**
N/N=C(/S)CC(O)(Cl)OCF	31.3 ± 0.8	-14.8 ± 0.8  (addition)
C=C(NN)SC(=O)Cl.OCF	50.9 ± 0.8	0.7 ± 0.8
C=C(S)N1NC1(O)OCF.Cl	66.9 ± 0.8	19.8 ± 0.8
C=C([S-])[NH+]1NC1(O)OCF.Cl	69.2 ± 0.8	27.8 ± 0.8

---

**NC(N)=CCF**
C=CC(=N)N.F	19.7 ± 0.4	4.7 ± 0.4  (loss of hydrogen fluoride)
N=C(N)CCF	51.5 ± 0.4	-7.5 ± 0.4  ([1,3] hydrogen shift)

---

**CC(C[SiH3])C(=O)C(=O)O**
CC1C[SiH2]OC1=C(O)O	56.6 ± 2.1	-13.7 ± 0.6
C/C(C[SiH3])=C(/O)C(=O)O	75.9 ± 0.6	-0.9 ± 0.6  ([1,3] hydrogen shift)
CC1C[SiH2]C(=O)C1=O.O	76.7 ± 0.6	19.1 ± 0.6  (loss of water)
CC(C=O)C[SiH3].O=C=O	78.0 ± 0.6	-7.1 ± 0.6  (loss of carbon dioxide)

---

**CC1=C(N)CC(O)=C1**
CC1=CC(O)C=C1N	38.2 ± 0.6	2.6 ± 0.6  ([1,5] hydrogen shift)
CC1=C(N)CC(=O)C1	63.7 ± 0.6	-12.9 ± 0.6  ([1,3] hydrogen shift)
C=C(N)/C(C)=C\C=O	63.8 ± 0.6	8.7 ± 0.6
CC1=CC(O)CC1=N	76.5 ± 0.6	-4.2 ± 0.6  ([1,5] hydrogen shift)
CC1=CC(=O)CC1N	78.0 ± 0.6	-12.1 ± 0.6  ([1,5] hydrogen shift)
C/C(N)=C(/C)C=C=O	86.4 ± 0.6	9.3 ± 0.6